Lowest calculated barriers found (gas phase, electronic energies; reactants and products apart; ±0.03 eV)

Reactions of C=P(C)(C)C.CP(C)CC#N

| product | barrier (eV) | reaction energy (eV) |
|---|---|---|
| CP(C)CC1=NP(C)(C)(C)C1 | 0.81 | -0.31 |
| CP(C)CC(=N)C=P(C)(C)C | 2.13 | -0.98 |

Reactions of CO.C[Si](C)(C)CC#N

| product | barrier (eV) | reaction energy (eV) |
|---|---|---|
| C.CO[Si](C)(C)CC#N | 1.92 | -1.15 |
| COC(=N)C[Si](C)(C)C | 2.23 | -0.49 |
| CO.C[Si](C)(C)C=C=N | 2.67 | 0.97 |
| C[Si](C)(C)CC(=N)CO | 4.20 | -0.31 |

Reactions of N#CCCCO.[SiH4]

| product | barrier (eV) | reaction energy (eV) |
|---|---|---|
| OCCC/C=N/[SiH3] | 2.28 | -0.85 |
| N=C([SiH3])CCCO | 2.99 | -0.23 |
| CCCC#N.O[SiH3] | 3.13 | -1.72 |
| N#CCC([SiH3])CO.[H][H] | 3.64 | 0.34 |